Isomers by computed energy, eV (gas phase, electronic energies; best shapes found; ±0.02 eV)

CC1=CC=C(CCS)C[SiH2]1 < CC1=CCC2(CCS2)C[SiH2]1 < CC1=CCC(CCS)=C[SiH2]1
0.00, 0.01, 0.07

C=CCOC(C)=N < CC1=NC(CO)C1 < C[C@]12C[C@H](CO1)N2 < C=C1CC(CO)N1
0.00, 0.37, 0.52, 0.60